[R]CC#N with isoprene ([4+2] cycloaddition): calculated barriers against R (gas phase, electronic energies; relative to separate molecules; lowest routes found; from a machine-learned potential, ±0.7 kcal/mol)

R = isopropyl: C=CC(=C)C.CC(C)CC#N → CC1=CCN=C(CC(C)C)C1

barrier, reaction energy (kcal/mol)
R = cyano, 25.2, -30.5
R = chloro, 27.0, -28.8
R = ethynyl, 28.3, -26.8
R = H, 31.8, -21.6
R = tert-butyl, 32.1, -19.5
R = isopropyl, 32.2, -21.0
R = hydroxymethyl, 33.1, -21.9